Computed reactions, easiest found (gas phase, electronic energies; ±0.5 kcal/mol)

product, reaction energy, barrier (kcal/mol)

O[C@]12CN[C@H](C1)O2
C=CNCC(=O)O	-29.2	20.5
C=C(O)CNC=O	-27.6	40.1
O=C1CNC(O)C1	-26.6	48.5
CC1NCC(=O)O1	-37.7	69.8